Calculated reactions (gas phase, no zero-point energy; products apart; closed-shell steps only; ±0.5 kcal/mol)

O=C1CC[CH2:2][C:1](=O)[O:3]1 → O=C(CC[CH:2]=[C:1]=O)[OH:3] (rearrangement): broken C1–O3, C2–H4; formed O3–H4; activation energy 65 kcal/mol   reaction energy 20 kcal/mol

O=C1CC[CH2:1]C(=[O:2])O1 → O=C1CC[CH:1]=C([OH:2])O1 ([1,3] hydrogen shift): broken C1–H3; formed O2–H3; activation energy 73 kcal/mol   reaction energy 17 kcal/mol

O=[C:1]1CC[CH2:2][C:3](=O)[O:4]1 → O=[C:1]1CC[CH2:2]1.O=[C:3]=[O:4] (loss of carbon dioxide): broken C1–O4, C2–C3; formed C1–C2; activation energy 74 kcal/mol   reaction energy 15 kcal/mol

O=C1OC(=[O:1])[CH2:2][CH2:3][CH2:4]1 → O=C(OC([OH:1])=[CH2:2])[CH:4]=[CH2:3] (rearrangement): broken C2–C3, C4–H5; formed O1–H5; activation energy 89 kcal/mol   reaction energy 37 kcal/mol

O=C1CC[CH2:1][C:2](=O)[O:3]1 → O=C1CC[CH2:1][O:3]1.[O+]#[C-:2] (loss of carbon monoxide): broken C1–C2, C2–O3; formed C1–O3; activation energy 92 kcal/mol   reaction energy 15 kcal/mol

O=C1C[CH2:1]C[C:2](=[O:3])O1 → O=C1C[C@H:1]2C[C@@:2]2([OH:3])O1 (rearrangement): broken C1–H4; formed C1–C2, O3–H4; activation energy 98 kcal/mol   reaction energy 29 kcal/mol